Easiest reactions found, calculated (electronic energies, gas phase; reactants and products apart)

{"reactant": "CC[Si](C)(S)Br.CCc1cnno1", "reactions_kcal_mol": [{"product": "CC[C@]1(S[Si@@](C)(Br)CC)C=NNO1", "reaction_energy": 12.8, "barrier": 35.8, "error": 0.9, "type": "addition"}, {"product": "CC[C@H]1C=NN(S[Si@](C)(Br)CC)O1", "reaction_energy": 26.4, "barrier": 55.6, "error": 0.9, "type": "addition"}, {"product": "CC[C@]1(CC[Si@](C)(S)Br)C=NNO1", "reaction_energy": 10.1, "barrier": 75.1, "error": 0.9, "type": "addition"}]}


{"reactant": "CC1=C(NO)CN1N", "reactions_kcal_mol": [{"product": "C=C(NO)/C(C)=N/N", "reaction_energy": -26.0, "barrier": 20.2, "error": 0.6, "type": "ring opening"}, {"product": "CC1(O)C(=N)CN1N", "reaction_energy": -47.4, "barrier": 28.9, "error": 0.6, "type": "[1,3] shift of a group"}, {"product": "CC1=C(NO)C=N1.N", "reaction_energy": 21.4, "barrier": 57.3, "error": 2.1, "type": "loss of ammonia"}, {"product": "C=[N+](N)[C-](C)/C=N/O", "reaction_energy": 2.2, "barrier": 88.4, "error": 0.6}]}


{"reactant": "C1OCC2=C1S2.S[C@H]1[C@@H]2B[C@H]12", "reactions_kcal_mol": [{"product": "[SH+]=C1C=[BH-][C@H]1[C@]12COC[C@H]1S2", "reaction_energy": -96.3, "barrier": 2.9, "error": 0.8}]}